Isomers by computed energy, eV (gas phase, electronic energies; best shapes found)

ClC1=NC=C(Br)CN1 < ClC1N=CC(Br)=CN1 < ClC1=N[C@@H]2[C@@H](Br)[C@@H]2N1 < N=C/C(Br)=C\N=C/Cl < ClC1N2C=C(Br)CN12
0.00, 0.01 ± 0.02, 0.65 ± 0.02, 0.73 ± 0.03, 2.11 ± 0.03

C[C@@]1(P)C[C@@H](Cl)S1 < CC(=P)CC(S)Cl < C=C(P)CC(S)Cl
0.00, 0.11 ± 0.02, 0.27 ± 0.02

C/C=C(\C=N)CO < C/C=C(/C=N)CO < C=CC(C=N)CO < CC1NC=C1CO
0.00, 0.05 ± 0.02, 0.21 ± 0.02, 0.82 ± 0.02

COCSNC(=O)C#C[SiH2]O < COCSNC(=O)/C=C1/O[SiH2]1 < COCSNC(O)=C=C=[SiH]O
0.00, 1.07 ± 0.03, 2.27 ± 0.03

C=C1OC(=O)C/C1=C\C < C=CC(=C)C(=C)OC=O < C=C(OC=O)C1=CCC1 < C=C=C(C=C)COC=O < C=C1OC2CC=C1CO2
0.00, 1.16 ± 0.02, 1.42 ± 0.02, 1.64 ± 0.02, 3.20 ± 0.02

BrC1=CCPS1 < S=C=CCPBr < S=C(Br)C1CP1 < S=C1CPC1Br < S[C@@]1(Br)[C@@H]2CP21
0.00, 0.60 ± 0.02, 0.94 ± 0.02, 1.07 ± 0.02, 1.30 ± 0.02

CC=C=C1OCC=C(O)C1=O < CC=C=C1OC=CC(O)=C1O < CC=C=C=C(O)/C(O)=C\C=O
0.00, 0.20 ± 0.02, 0.78 ± 0.02

CC1=C(O)[C@@H](P)O[C@H](C)CC1 < C/C(CCC(C)O)=C(\O)C=P < CC(=C=O)CCC(C)OCP
0.00, 0.01 ± 0.03, 0.53 ± 0.03

CC[C@@H]1C[C@H](N)N(CCl)CO1 < CCCOCN(CCl)C(C)=N < C=C(N)N(CCl)COCCC
0.00, 0.24 ± 0.03, 0.57 ± 0.03

C/N=C(\C=N)[C@H](C)[C@H](C)O < C/N=C1\CNO[C@@H](C)[C@H]1C < C/N=C1\C[NH+]([O-])C(C)C1C < C=CONC/C(=C/C)NC
0.00, 1.08 ± 0.03, 1.55 ± 0.03, 2.10 ± 0.03